Calculated reactions, lowest barriers found (electronic energies, gas phase; products apart; from a machine-learned potential, ±0.5 kcal/mol)

{"reactant": "OCONC(=S)Br", "reactions_kcal_mol": [{"product": "Br.OCON=C=S", "reaction_energy": 16.4, "barrier": 33.2, "type": "loss of hydrogen bromide"}, {"product": "N=C(S)Br.O=CO", "reaction_energy": -38.4, "barrier": 34.8, "type": "loss of formic acid"}, {"product": "OCO/N=C(/S)Br", "reaction_energy": 0.8, "barrier": 35.5, "type": "[1,3] hydrogen shift"}, {"product": "SC1(Br)NOCO1", "reaction_energy": 4.8, "barrier": 46.0}]}

{"reactant": "C=CC(O)(F)C=N", "reactions_kcal_mol": [{"product": "C=CC(=O)C(N)F", "reaction_energy": -5.8, "barrier": 26.2}, {"product": "C=CC(=O)C=N.F", "reaction_energy": 8.0, "barrier": 43.4, "type": "loss of hydrogen fluoride"}, {"product": "C#N.C/C=C(\\O)F", "reaction_energy": 10.9, "barrier": 49.4, "type": "loss of hydrogen cyanide"}, {"product": "C#N.C/C=C(/O)F", "reaction_energy": 11.3, "barrier": 50.5, "type": "loss of hydrogen cyanide"}, {"product": "C=C=C(O)C=N.F", "reaction_energy": 26.0, "barrier": 71.3, "type": "loss of hydrogen fluoride"}, {"product": "C=CC(O)=C=N.F", "reaction_energy": 30.0, "barrier": 72.2, "type": "loss of hydrogen fluoride"}, {"product": "C#C.N/C=C(\\O)F", "reaction_energy": 45.0, "barrier": 80.0, "type": "loss of acetylene"}, {"product": "C[C@H]1N=C[C@]1(O)F", "reaction_energy": 9.4, "barrier": 90.7}]}

{"reactant": "CC(C)(CO)NF", "reactions_kcal_mol": [{"product": "C=O.CC(C)=N.F", "reaction_energy": -16.5, "barrier": 52.1}, {"product": "CC(C)=NCO.F", "reaction_energy": -32.3, "barrier": 54.0, "type": "loss of hydrogen fluoride"}, {"product": "C/N=C(/C)CO.F", "reaction_energy": -24.6, "barrier": 54.6, "type": "loss of hydrogen fluoride"}, {"product": "CC1(CO)CN1.F", "reaction_energy": -18.2, "barrier": 64.2, "type": "loss of hydrogen fluoride"}, {"product": "CC(C)(C=O)NF.[H][H]", "reaction_energy": 27.0, "barrier": 92.8, "type": "loss of hydrogen"}]}